Computed reactions and their energies (gas phase, no zero-point energy; relative to separate molecules)

# C#C/C(=C/O)C(C)=O
→ C#C/C(C=O)=C(\C)O: reaction energy +0.3 ± 0.3 kcal/mol
→ C#CC1(CO)CC1=O: reaction energy +43.3 ± 0.3 kcal/mol
# CPCOC=S.CSC(=O)C=S
→ CPCOC1OC(SC)=CSS1: reaction energy -12.5 ± 0.9 kcal/mol
→ CPCOC1SC=C(SC)OS1: reaction energy +7.3 ± 0.9 kcal/mol
→ CSC(=O)C(S)[PH](C)=COC=S: reaction energy +10.4 ± 0.8 kcal/mol